Substituent effects on [R]C1C=CCCC1, calculated (gas phase, no zero-point energy; closed-shell steps only; lowest routes found; machine-learned potential)

R = methylthio: CSC1C=CCCC1 → C=CCC/C=C/SC

barrier, kcal/mol
OB(O)C1C=CCCC1 → C=CCC/C=C/B(O)O: 85.4 ± 0.6
CSC1C=CCCC1 → C=CCC/C=C/SC: 89.1 ± 0.6
CP(C)C1C=CCCC1 → C=CCC/C=C/P(C)C: 89.4 ± 0.6
CCC1C=CCCC1 → C=CCC/C=C/CC: 89.4 ± 0.4
OC1C=CCCC1 → C=CCC/C=C/O: 89.5 ± 0.3
C[Si](C)(C)C1C=CCCC1 → C=CCC/C=C/[Si](C)(C)C: 89.5 ± 2.1
NCC1C=CCCC1 → C=CCC/C=C/CN: 89.5 ± 0.6
CC1C=CCCC1 → C=CCC/C=C/C: 89.6 ± 0.3
BrC1C=CCCC1 → C=CCC/C=C/Br: 93.2 ± 0.5